Easiest computed reactions found for NCCO, by partner (electronic energies, gas phase; reactants and products apart; closed-shell steps only; ±0.5 kcal/mol)

N,N-dimethylvinylamine: CC(NCCO)N(C)C, barrier 53.1 kcal/mol, ΔE -16.0 kcal/mol
hydrogen chloride: NCCCl.O, barrier 54.0 kcal/mol, ΔE -5.5 kcal/mol
2-methoxybutadiene: C=C(OC)C(C)OCCN, barrier 55.3 kcal/mol, ΔE -13.4 kcal/mol
phosphine: OCCNP.[H][H], barrier 65.2 kcal/mol, ΔE +9.2 kcal/mol
methanol: COCCN.O, barrier 77.0 kcal/mol, ΔE -3.3 kcal/mol
dimethylamine: CN(C)CCN.O, barrier 77.1 kcal/mol, ΔE -7.2 kcal/mol